Computed reactions, easiest found (electronic energies, gas phase; relative to separate molecules; products in contact; machine-learned potential)

From C=C(O)NCl.CNN/C=C\N

| product | barrier (eV) | reaction energy (eV) |
|---|---|---|
| CNNC(CN)CC(=O)NCl | 0.59 ± 0.03 | -2.00 ± 0.03 |
| CNNC(C=[NH2+])CC(=N)O.[Cl-] | 1.20 ± 0.09 | +0.19 ± 0.09 |